Calculated relative energies of isomers, kcal/mol (gas phase, no zero-point energy; best shapes found; from a machine-learned potential, ±0.6 kcal/mol)

C/C(C[SiH2]C=N)=N\S  0.0
C=C(C[SiH2]C=N)NS  5.4
C=C1C[SiH2]CNN1S  20.2
C=C1C[SiH2]C[NH2+]N1[S-]  41.9

---

C/C=C/CCC(=O)C(C)(F)F  0.0
C/C=C\CCC(=O)C(C)(F)F  0.9
C=CC(C)OC(=C)C(C)(F)F  17.6

---

CC(=S)/C(C=S)=C(\C)N  0.0
CC(=N)/C(C=S)=C(\C)S  9.3
CC(=N)/C(=C/S)C(C)=S  9.8

---

CC(CN)C(=O)ON  0.0
C[C@@H](CN)[C@]1(O)NO1  18.3
C/C(CN)=C(\O)ON  25.8
C/C(C[NH3+])=C(\[O-])ON  41.1